Calculated reactions, lowest barriers found (gas phase, no zero-point energy; reactants and products apart; closed-shell steps only; machine-learned potential)

{"reactant": "C=C(C)C1(C)CPC1", "reactions_kj_mol": [{"product": "C=C(C)C(=C)C.C=P", "barrier": 277, "reaction_energy": 112, "error": 9, "type": "retro-[2+2] cycloaddition"}]}
{"reactant": "OC(Br)=C=S.OC1C=CCN1", "reactions_kj_mol": [{"product": "O=C(Br)[C@]1([S-])[C@H]2[C@@H]1C[NH2+][C@H]2O", "barrier": 43, "reaction_energy": -80, "error": 3}, {"product": "O=C(Br)C(=S)[C@H]1CN[C@@H](O)C1", "barrier": 69, "reaction_energy": -224, "error": 3, "type": "addition"}]}
{"reactant": "OCC#CCl", "reactions_kj_mol": [{"product": "O/C=C\\[C]Cl", "barrier": 263, "reaction_energy": 62, "error": 2, "type": "[1,2] hydrogen shift"}, {"product": "C=C=C(O)Cl", "barrier": 277, "reaction_energy": -31, "error": 2, "type": "[1,3] shift of a group"}, {"product": "C#CCl.C=O", "barrier": 338, "reaction_energy": 83, "error": 2, "type": "loss of formaldehyde"}, {"product": "Cl/C=C1\\CO1", "barrier": 347, "reaction_energy": 2, "error": 2}, {"product": "O=CC#CCl.[H][H]", "barrier": 407, "reaction_energy": 109, "error": 2, "type": "loss of hydrogen"}]}
{"reactant": "C=C(Cl)C(C=S)=C1CNC1", "reactions_kj_mol": [{"product": "C=C(Cl)/C(=C/S)C1=CNC1", "barrier": 102, "reaction_energy": -1, "error": 3, "type": "[1,5] hydrogen shift"}, {"product": "S=CC1=C(Cl)CC12CNC2", "barrier": 162, "reaction_energy": 8, "error": 3, "type": "ring closure (ring of 4)"}, {"product": "C=C(Cl)/C(=C/[S-])C1C=[NH+]C1", "barrier": 184, "reaction_energy": 96, "error": 3, "type": "[1,2] hydrogen shift"}, {"product": "C=C1CNCC(Cl)=C1C=S", "barrier": 201, "reaction_energy": -111, "error": 9, "type": "[1,5] shift of a group"}, {"product": "C/C(Cl)=C(\\C=S)C1=CNC1", "barrier": 244, "reaction_energy": -14, "error": 3, "type": "[1,5] hydrogen shift"}]}